Calculated reaction path (electronic energies, gas phase; ±3 kJ/mol)

CCCC(C)(N)C#COC → C=CC.COC=C=C(C)N (loss of propene)

Start (Å)
C -2.233 -2.584 0.030
C -1.677 -1.169 0.117
C -0.363 -1.126 0.886
C 0.369 0.229 0.897
C -0.491 1.308 1.554
N 1.628 0.158 1.657
C 0.703 0.613 -0.484
C 0.961 0.896 -1.627
O 1.238 1.205 -2.865
C 2.145 2.313 -2.978
H -2.402 -3.002 1.023
H -1.537 -3.240 -0.493
H -3.181 -2.606 -0.507
H -1.517 -0.771 -0.886
H -2.409 -0.521 0.601
H -0.541 -1.409 1.928
H 0.322 -1.869 0.467
H 0.068 2.239 1.600
H -0.749 1.004 2.571
H -1.410 1.472 0.997
H 2.241 -0.522 1.220
H 1.427 -0.187 2.590
H 1.707 3.198 -2.522
H 3.087 2.070 -2.489
H 2.297 2.466 -4.040

Saddle point (Å), 215 kJ/mol above the start
C -1.571 -2.401 -0.708
C -1.475 -1.150 0.122
C -0.483 -0.999 1.128
C 0.664 0.442 1.106
C -0.107 1.552 1.807
N 1.790 0.053 1.905
C 0.935 0.692 -0.263
C 0.201 0.413 -1.293
O 0.160 0.766 -2.584
C 1.096 1.790 -2.909
H -2.108 -3.183 -0.164
H -0.579 -2.785 -0.943
H -2.101 -2.227 -1.642
H -0.675 -0.319 -0.986
H -2.385 -0.566 0.220
H -0.868 -0.747 2.113
H 0.233 -1.815 1.159
H 0.480 2.468 1.802
H -0.308 1.281 2.845
H -1.053 1.731 1.297
H 2.364 -0.627 1.424
H 1.498 -0.330 2.794
H 0.886 2.686 -2.327
H 2.108 1.451 -2.687
H 0.982 1.987 -3.970

Product (Å), +33 kJ/mol from the start
C -2.204 -3.004 -0.599
C -2.261 -1.976 0.485
C -1.222 -1.615 1.236
C 1.131 1.091 0.902
C 0.408 2.113 1.731
N 2.334 0.642 1.475
C 0.710 0.709 -0.284
C 0.215 0.295 -1.425
O 0.495 0.801 -2.661
C 1.396 1.892 -2.646
H -2.912 -3.811 -0.408
H -1.207 -3.434 -0.677
H -2.470 -2.571 -1.564
H -0.488 -0.525 -1.492
H -3.220 -1.496 0.652
H -1.314 -0.857 2.001
H -0.247 -2.063 1.095
H 1.053 2.972 1.918
H 0.133 1.688 2.699
H -0.495 2.443 1.228
H 2.689 -0.202 1.052
H 2.288 0.555 2.478
H 0.986 2.722 -2.068
H 2.350 1.600 -2.204
H 1.536 2.190 -3.680

Bond lengths, start to saddle to product (Å; atoms in order): C2–H14 1.09, 1.60, 3.03; C3–C4 1.54, 1.84, 3.60; C8–H14 3.08, 1.18, 1.08